Easiest reactions found, calculated (gas phase, no zero-point energy; reactants and products apart; from a machine-learned potential)

Cl.O=C1C=CC(=O)O1
→ O=C1C=CC(O)(Cl)O1: barrier 107 ± 2 kJ/mol, reaction energy +5 ± 2 kJ/mol
→ O=C(O)/C=C\C(=O)Cl: barrier 148 ± 2 kJ/mol, reaction energy +4 ± 2 kJ/mol
→ O=C1CC(Cl)C(=O)O1: barrier 212 ± 2 kJ/mol, reaction energy -51 ± 2 kJ/mol

C#N.COC(=O)C1=CC(=O)OC1=O
→ COC1=C2C(=O)OC(=O)C2N=CO1: barrier 129 ± 4 kJ/mol, reaction energy +13 ± 4 kJ/mol
→ CO/C(O)=C1\C(=O)OC(=O)C1C#N: barrier 173 ± 4 kJ/mol, reaction energy -23 ± 4 kJ/mol
→ COC(=O)c1cc(=O)ocnc1=O: barrier 228 ± 4 kJ/mol, reaction energy +8 ± 4 kJ/mol
→ [C-]#[N+]C1(O)OC(=O)C=C1C(=O)OC: barrier 245 ± 4 kJ/mol, reaction energy +60 ± 4 kJ/mol
→ COC(=O)C1=C2OC=NC1C(=O)O2: barrier 269 ± 4 kJ/mol, reaction energy +248 ± 4 kJ/mol
→ COC(=O)C1=C=C(OC=N)OC1=O: barrier 272 ± 4 kJ/mol, reaction energy +262 ± 4 kJ/mol

CCC1=CC(=O)OC1=O.F
→ CCC1=CC(=O)OC1(O)F: barrier 155 ± 3 kJ/mol, reaction energy -10 ± 3 kJ/mol
→ CCC1=CC(O)(F)OC1=O: barrier 160 ± 3 kJ/mol, reaction energy -7 ± 3 kJ/mol
→ CC[C@@H]1C(=O)OC(=O)[C@H]1F: barrier 246 ± 3 kJ/mol, reaction energy -8 ± 3 kJ/mol

F.O=C1C=CC(=O)O1
→ O=C1C=CC(O)(F)O1: barrier 157 ± 2 kJ/mol, reaction energy -10 ± 2 kJ/mol
→ O=C(O)/C=C\C(=O)F: barrier 164 ± 2 kJ/mol, reaction energy -7 ± 2 kJ/mol
→ O=C1CC(F)C(=O)O1: barrier 230 ± 2 kJ/mol, reaction energy -26 ± 2 kJ/mol

CN(C)C1=CC(=O)OC1=O.F
→ CN(C)C1(F)CC(=O)OC1=O: barrier 138 ± 3 kJ/mol, reaction energy -7 ± 3 kJ/mol
→ CN(C)C1=CC(=O)OC1(O)F: barrier 150 ± 3 kJ/mol, reaction energy -9 ± 3 kJ/mol
→ CN(C)/C(=C/C(=O)O)C(=O)F: barrier 167 ± 3 kJ/mol, reaction energy +4 ± 3 kJ/mol
→ CN(C)[C@@H]1C(=O)OC(=O)[C@H]1F: barrier 291 ± 3 kJ/mol, reaction energy +33 ± 3 kJ/mol

CC(C)C1=CC(=O)OC1=O.F
→ CC(C)C1=CC(O)(F)OC1=O: barrier 157 ± 3 kJ/mol, reaction energy -7 ± 3 kJ/mol
→ CC(C)/C(=C/C(=O)O)C(=O)F: barrier 166 ± 3 kJ/mol, reaction energy 0 ± 3 kJ/mol
→ CC(C)C1(F)CC(=O)OC1=O: barrier 215 ± 3 kJ/mol, reaction energy -26 ± 3 kJ/mol
→ CC(C)[C@@H]1C(=O)OC(=O)[C@H]1F: barrier 245 ± 3 kJ/mol, reaction energy -10 ± 3 kJ/mol
→ CC(C)/C=C/C(=O)OC(=O)F: barrier 328 ± 3 kJ/mol, reaction energy +29 ± 3 kJ/mol

C#CCC1=CC(=O)OC1=O.F
→ C#CCC1=CC(=O)OC1(O)F: barrier 161 ± 3 kJ/mol, reaction energy +1 ± 3 kJ/mol
→ C=C(F)CC1=CC(=O)OC1=O: barrier 214 ± 3 kJ/mol, reaction energy -114 ± 3 kJ/mol
→ C#CCC1(F)CC(=O)OC1=O: barrier 223 ± 3 kJ/mol, reaction energy -30 ± 3 kJ/mol
→ O=C1C=C(C/C=C/F)C(=O)O1: barrier 225 ± 3 kJ/mol, reaction energy -100 ± 3 kJ/mol
→ C#CC[C@@H]1C(=O)OC(=O)[C@H]1F: barrier 247 ± 3 kJ/mol, reaction energy -15 ± 3 kJ/mol
→ C#CCC(=C)C(=O)OC(=O)F: barrier 328 ± 3 kJ/mol, reaction energy +33 ± 3 kJ/mol

C=CCC1=CC(=O)OC1=O.F
→ C=CCC1=CC(=O)OC1(O)F: barrier 152 ± 3 kJ/mol, reaction energy -10 ± 3 kJ/mol
→ C=CCC1=CC(O)(F)OC1=O: barrier 158 ± 3 kJ/mol, reaction energy -7 ± 3 kJ/mol
→ C=CC/C(=C/C(=O)O)C(=O)F: barrier 167 ± 3 kJ/mol, reaction energy -3 ± 3 kJ/mol
→ O=C1C=C(CCCF)C(=O)O1: barrier 214 ± 3 kJ/mol, reaction energy -55 ± 3 kJ/mol
→ C=CC[C@@H]1C(=O)OC(=O)[C@H]1F: barrier 243 ± 3 kJ/mol, reaction energy -15 ± 3 kJ/mol

CC(=O)OC1=CC(=O)OC1=O.F
→ CC(=O)O/C(=C/C(=O)F)C(=O)O: barrier 153 ± 4 kJ/mol, reaction energy -5 ± 4 kJ/mol
→ CC(O)(F)OC1=CC(=O)OC1=O: barrier 156 ± 4 kJ/mol, reaction energy -16 ± 4 kJ/mol
→ CC(=O)OC1=CC(O)(F)OC1=O: barrier 162 ± 4 kJ/mol, reaction energy -6 ± 4 kJ/mol
→ CC(=O)OC1(F)CC(=O)OC1=O: barrier 223 ± 4 kJ/mol, reaction energy -39 ± 4 kJ/mol
→ CC(=O)O[C@@H]1C(=O)OC(=O)[C@H]1F: barrier 257 ± 4 kJ/mol, reaction energy -16 ± 4 kJ/mol

F.O=C1C=C(CCl)C(=O)O1
→ O=C(F)/C=C(/CCl)C(=O)O: barrier 154 ± 3 kJ/mol, reaction energy -4 ± 3 kJ/mol
→ O=C1C=C(CCl)C(O)(F)O1: barrier 159 ± 3 kJ/mol, reaction energy -11 ± 3 kJ/mol
→ O=C1OC(O)(F)C=C1CCl: barrier 161 ± 3 kJ/mol, reaction energy -10 ± 3 kJ/mol
→ O=C(O)/C=C(/CCl)C(=O)F: barrier 173 ± 3 kJ/mol, reaction energy -3 ± 3 kJ/mol
→ O=C1CC(F)(CCl)C(=O)O1: barrier 225 ± 3 kJ/mol, reaction energy -30 ± 3 kJ/mol
→ O=C1OC(=O)[C@@H](CCl)[C@@H]1F: barrier 239 ± 3 kJ/mol, reaction energy -19 ± 3 kJ/mol
→ Cl.O=C1C=C(CF)C(=O)O1: barrier 245 ± 3 kJ/mol, reaction energy +26 ± 3 kJ/mol

O=C1C=CC(=O)O1.OO
→ O=C1C=CC(O)(OO)O1: barrier 155 ± 2 kJ/mol, reaction energy -34 ± 2 kJ/mol
→ O=C(O)/C=C\C(=O)OO: barrier 156 ± 2 kJ/mol, reaction energy -52 ± 2 kJ/mol
→ O=C1CC(OO)C(=O)O1: barrier 197 ± 2 kJ/mol, reaction energy -67 ± 2 kJ/mol

CC(=O)C1=CC(=O)OC1=O.S
→ C/C(O)=C1\C(=O)OC(=O)C1S: barrier 72 ± 4 kJ/mol, reaction energy -70 ± 3 kJ/mol
→ CC(=O)C(S)(C=C=O)C(=O)O: barrier 146 ± 3 kJ/mol, reaction energy +31 ± 3 kJ/mol
→ CC(=O)C(=C=O)C(S)C(=O)O: barrier 147 ± 3 kJ/mol, reaction energy -11 ± 3 kJ/mol
→ CC(=O)/C(=C/C(=O)S)C(=O)O: barrier 198 ± 3 kJ/mol, reaction energy -11 ± 3 kJ/mol